Hydrogen transfer between molecules, calculated barrier and reaction energy (gas phase, no zero-point energy; relative to the pair in contact; products in contact; machine-learned potential)

(barrier, reaction energy; eV)
C#Cc1ccc(Cl)cc1.[OH-] | C#Cc1c[c-]c(Cl)cc1.O | 0.02 ± 0.03 | -0.22 ± 0.03
C#Cc1ccc(Cl)cc1.C[O-] | C#Cc1[c-]cc(Cl)cc1.CO | 0.15 ± 0.03 | +0.06 ± 0.03
C#CP(C)C.[CH2-]C#N | C#CP([CH2-])C.CC#N | 0.86 ± 0.02 | +0.38 ± 0.02
C#CCC(C)=O.C=C[O-] | C#CCC(=C)[O-].C=CO | 0.44 ± 0.02 | +0.19 ± 0.02
C#CC=C.[CH2-]C#N | CC#N.[C-]#CC=C | 0.22 ± 0.02 | -0.27 ± 0.02
C#CCC(=O)OC.C=[N+]([O-])[O-] | C#C/C=C(/[O-])OC.C=[N+]([O-])O | 0.27 ± 0.03 | +0.13 ± 0.03